Loss of acetone, calculated (electronic energies, gas phase; products apart; closed-shell steps only; from a machine-learned potential, ±0.6 kcal/mol)

barrier, reaction energy in kcal/mol
C=C(CO)C(N)C(C)(C)O → C/C(=C\N)CO.CC(C)=O: 44.2, 4.8
C=C(C)OC1CCCCC1 → C1=CCCCC1.CC(C)=O: 52.4, 6.0
C=C(C)OC(C)(C)Br → C=C(C)Br.CC(C)=O: 49.4, 6.2
C=C(CO)C(N)C(C)(C)O → C=C(CN)CO.CC(C)=O: 83.4, 9.5